Calculated barriers (electronic energies, gas phase; closed-shell steps only; from a machine-learned potential, ±3 kJ/mol)

reaction, barrier (kJ/mol)
CCC(=S)[Si](C)(S)OC -> CCC(=S)[Si](C)([S-])[OH+]C | 161
CCC(=S)[Si](C)(S)OC -> CC/C=[S+]/[Si](C)([S-])OC | 210
CCC(=S)[Si](C)(S)OC -> C.CCC(=S)[Si](=S)OC | 232
CCC(=S)[Si](C)(S)OC -> C/C=C(\S)[Si](C)(S)OC | 262
CCC(=S)[Si](C)(S)OC -> CC.CO[Si]1(C)SC1=S | 305
CCC(O)OC(C)(C)NN -> CC(C)(O)NN.CCC=O | 203
CCC(O)OC(C)(C)NN -> CC(C)=O.CCC(O)NN | 305
CCC(O)OC(C)(C)NN -> C=C(C)OC(O)CC.NN | 309
N[C@@]1([C@@H](O)C#CF)CO1 -> N[C@@]12COC(F)=C1[C@@H]2O | 136
N[C@@]1([C@@H](O)C#CF)CO1 -> N=C(CO)C(O)C#CF | 144
N[C@@]1([C@@H](O)C#CF)CO1 -> N/C(CO)=C(\O)C#CF | 182
N[C@@]1([C@@H](O)C#CF)CO1 -> C=C(N)OC(F)=C=CO | 202
N[C@@]1([C@@H](O)C#CF)CO1 -> NC(=O)CC(F)=C=CO | 216
N[C@@]1([C@@H](O)C#CF)CO1 -> N=C1CO1.OC=C=CF | 253